Lowest calculated barriers found (electronic energies, gas phase; reactants and products apart; closed-shell steps only; from a machine-learned potential)

C1C[C@H]2O[C@@H](C1)O2
- O=CCCCC=O: barrier 146 ± 1 kJ/mol, energy change -61 ± 1 kJ/mol

CS[C@@]1(C)CN(CN)[C@H]1C
- CSC(C)(C)/C(C)=N/CN: barrier 320 ± 9 kJ/mol, energy change -47 ± 3 kJ/mol

CN[C@@H](SCO)[C@H](C)N
- C=O.CN[C@@H](S)[C@H](C)N: barrier 225 ± 3 kJ/mol, energy change 72 ± 3 kJ/mol

C/C(N)=C/C=N.C=C(C)NCF
- C=C(N)C(C=N)C(C)(C)NCF: barrier 188 ± 4 kJ/mol, energy change -21 ± 4 kJ/mol
- C=C(N)[C@@H](C=N)C[C@@H](C)NCF: barrier 212 ± 4 kJ/mol, energy change -25 ± 4 kJ/mol
- CC(=N)[C@@H](C=N)C[C@H](C)NCF: barrier 229 ± 4 kJ/mol, energy change -36 ± 4 kJ/mol
- C=C(C)N[C@@H](F)N/C=C\[C@@H](C)N: barrier 303 ± 9 kJ/mol, energy change -32 ± 4 kJ/mol

C[C@@H]1CNO[C@@]1(N)Cl
- CC1CNOC1=N.Cl: barrier 59 ± 2 kJ/mol, energy change 40 ± 2 kJ/mol
- CC1=C(N)ONC1.Cl: barrier 72 ± 2 kJ/mol, energy change 86 ± 2 kJ/mol
- CC(CNCl)C(N)=O: barrier 193 ± 9 kJ/mol, energy change -85 ± 2 kJ/mol
- CC(CNO)C(=N)Cl: barrier 219 ± 2 kJ/mol, energy change 37 ± 2 kJ/mol

C=C1OC1CC(C)(C)OC
- COC(C)(C)CC1CC1=O: barrier 125 ± 9 kJ/mol, energy change -29 ± 2 kJ/mol
- C=C(O)/C=C/C(C)(C)OC: barrier 218 ± 2 kJ/mol, energy change -98 ± 2 kJ/mol
- C=CC(=O)CC(C)(C)OC: barrier 285 ± 9 kJ/mol, energy change -125 ± 2 kJ/mol

OCCCSC#CF
- C=CCO.FC=C=S: barrier 160 ± 3 kJ/mol, energy change 24 ± 2 kJ/mol
- O[C@@H]1CCS[C][C@@H]1F: barrier 194 ± 2 kJ/mol, energy change -51 ± 2 kJ/mol
- FC1[C]SCCCO1: barrier 215 ± 2 kJ/mol, energy change -4 ± 2 kJ/mol
- O/C(F)=C1/CCCS1: barrier 251 ± 9 kJ/mol, energy change -240 ± 2 kJ/mol
- C=CCSC#CF.O: barrier 297 ± 2 kJ/mol, energy change 53 ± 2 kJ/mol
- C=O.CCSC#CF: barrier 406 ± 2 kJ/mol, energy change 80 ± 2 kJ/mol

CC1=CBNC1C
- CC1(C)C=[BH-][NH+]=C1: barrier 232 ± 2 kJ/mol, energy change 150 ± 2 kJ/mol
- B=NC(C)C(=C)C: barrier 331 ± 2 kJ/mol, energy change 128 ± 2 kJ/mol
- C=C/C(C)=C\BN: barrier 358 ± 2 kJ/mol, energy change 48 ± 2 kJ/mol
- C.CC1=CBN=C1: barrier 456 ± 2 kJ/mol, energy change 214 ± 2 kJ/mol

CO[C@@H](C)[C@@](C)(O)SN
- CO/C(C)=C(/C)O.NS: barrier 241 ± 3 kJ/mol, energy change 96 ± 3 kJ/mol
- C=CC(C)(O)SN.CO: barrier 298 ± 3 kJ/mol, energy change 76 ± 3 kJ/mol
- C=C(SN)C(C)OC.O: barrier 319 ± 3 kJ/mol, energy change 64 ± 3 kJ/mol
- COC(SN)C(C)(C)O: barrier 342 ± 3 kJ/mol, energy change 5 ± 3 kJ/mol
- CNS[C@](C)(O)[C@H](C)O: barrier 347 ± 3 kJ/mol, energy change -26 ± 3 kJ/mol
- C.COC(C)C(=O)SN: barrier 381 ± 3 kJ/mol, energy change 9 ± 3 kJ/mol

C=C(C)/C=C\ON
- C=C(C)CC1NO1: barrier 345 ± 2 kJ/mol, energy change 12 ± 2 kJ/mol

C[C@@H]1CN[Si@H](C)O1
- C=CCN[SiH](C)O: barrier 276 ± 2 kJ/mol, energy change 26 ± 2 kJ/mol
- C=N[SiH](C)OCC: barrier 451 ± 2 kJ/mol, energy change 78 ± 2 kJ/mol

CCOCC(C)(N)OC
- CCOCC(C)=N.CO: barrier 228 ± 3 kJ/mol, energy change 61 ± 3 kJ/mol
- C=C(N)COCC.CO: barrier 273 ± 3 kJ/mol, energy change 75 ± 3 kJ/mol
- C=C.COC(C)(N)CO: barrier 306 ± 3 kJ/mol, energy change 74 ± 3 kJ/mol
- CCO/C=C(/C)OC.N: barrier 328 ± 3 kJ/mol, energy change 83 ± 3 kJ/mol
- CCOC.COC(C)=N: barrier 344 ± 9 kJ/mol, energy change 42 ± 3 kJ/mol
- CCNC(C)(CO)OC: barrier 347 ± 3 kJ/mol, energy change -13 ± 3 kJ/mol
- C.CCOCC(=N)OC: barrier 408 ± 3 kJ/mol, energy change 26 ± 3 kJ/mol
- CCO[C@@H](N)[C@H](C)OC: barrier 492 ± 3 kJ/mol, energy change 6 ± 3 kJ/mol